Calculated reactions and barriers (electronic energies, gas phase; products apart; closed-shell steps only; from a machine-learned potential)

NCCCc1ccc([NH2:2])[cH:1]c1>>NCCCC1=C[CH2:1]C(=[NH:2])C=C1
broken N2-H3; formed C1-H3
Ea = 3.57 ± 0.03 eV, ΔE 1.19 ± 0.03 eV

---

NCC(C[CH2:1]C#[CH:2])C[CH:3]=[CH2:4]>>NC[C@H]1C[CH:1]=C=[CH:2][C@H:3]([CH3:4])C1
broken C1-H5; formed C2-C3, C4-H5
Ea = 2.09 ± 0.03 eV, ΔE -0.34 ± 0.03 eV

C#CC[CH2:1][CH:2](CN)[CH2:3]C=[CH2:4]>>C#CC/[CH:1]=[CH:2]\CN.C(=[CH2:3])[CH3:4]
broken C1-H5, C2-C3; formed C4-H5
Ea = 2.63 ± 0.03 eV, ΔE 1.07 ± 0.03 eV

C=CCC(CC[C:2]#[CH:3])C[NH2:1]>>C=CCC1CC[CH:2]=[CH:3][NH:1]C1
broken N1-H4; formed N1-C3, C2-H4
Ea = 3.62 ± 0.09 eV, ΔE -1.26 ± 0.03 eV

C#CCC[CH:1](CC=C)[CH2:2][NH2:3]>>C#CCC[CH2:1]CC=C.[CH2:2]=[NH:3]
broken C1-C2, N3-H4; formed C1-H4
Ea = 4.62 ± 0.03 eV, ΔE 0.95 ± 0.03 eV